Hydrogen transfer between molecules, calculated (gas phase, no zero-point energy; relative to separate molecules; products in contact; from a machine-learned potential)

barrier, reaction energy in kJ/mol
- C=C1CC=CP1.S=C=C1NCO1 → C=C1C=CC=[PH+]1.[S-]/C=C1/NCO1: 82 ± 9, -35 ± 9
- C=C1CC=CP1.S=C=C1NCO1 → C=C1CC=C[P-]1.S=CC1=[NH+]CO1: 18 ± 9, -66 ± 9
- Br.CC(=O)OP(=O)(O)O → CC(=O)O[P+](O)(O)O.[Br-]: -3 ± 3, -8 ± 3
- Br.CCC(=O)OP(=O)(O)O → CCC(=O)O[P+](O)(O)O.[Br-]: -25 ± 3, -29 ± 3
- C=CN(C)C.O=C(CO)OP(=O)(O)O → CC=[N+](C)C.O=C(CO)OP(=O)([O-])O: -16 ± 4, -67 ± 4
- Cl.O=C(CB(O)O)OP(=O)(O)O → O=C(CB(O)O)O[P+](O)(O)O.[Cl-]: 10 ± 4, -4 ± 4
- CS.O=C(Cc1ccc([N+](=O)[O-])cc1)OP(=O)(O)O → C[S-].O=C(Cc1ccc([N+](=O)O)cc1)OP(=O)(O)O: 174 ± 11, 156 ± 10
- Br.O=C(CCCl)OP(=O)(O)O → O=C(CCCl)O[P+](O)(O)O.[Br-]: -21 ± 3, -23 ± 3